Easiest reactions found, calculated (electronic energies, gas phase; products apart; closed-shell steps only; ±0.6 kcal/mol)

Start: CC#CC(N)C(C)(C)C

| product | reaction energy (kcal/mol) | barrier (kcal/mol) |
|---|---|---|
| C#CC.CC(C)(C)C=N | 21 | 75 |
| C/C=C1/NC1C(C)(C)C | 8 | 93 |
| CC#CC=N.CC(C)C | 20 | 104 |